Computed barriers for different R in [R]C=C=O with cyanide (hydrogen transfer between molecules) (gas phase, no zero-point energy; relative to the pair in contact; products in contact; lowest routes found; from a machine-learned potential, ±0.6 kcal/mol)

R = cyclopropyl: O=C=CC1CC1.[C-]#N → C#N.[O-]C#CC1CC1

barrier relative to R = H, reaction energy (kcal/mol)
methylthio: 0, 3
H: 0, 6
cyclopropyl: 1, 6
acetoxy: 1, 7
methoxymethyl: 2, 7
cyclobutyl: 2, 8
dimethylamino: 3, 9
isopropyl: 3, 9
(R = H: 8 kcal/mol)